Computed barriers for different R in [R]CC=O with phosphaethene (addition) (electronic energies, gas phase; relative to separate molecules; lowest routes found; ±2 kJ/mol)

R = cyano: C=P.N#CCC=O → N#C/C=C\OCP

barrier, kJ/mol
C=P.NCC=O → N/C=C\OCP: 124
C=P.O=CCB(O)O → OB(O)/C=C\OCP: 133
C=P.N#CCC=O → N#C/C=C\OCP: 133
C=P.COCCC=O → COC/C=C\OCP: 145
C=P.CC=O → C=COCP: 151
C=P.O=CCF → F/C=C\OCP: 153